[1,5] shift of a group, calculated reaction energy and barrier (electronic energies, gas phase; closed-shell steps only; ±0.6 kcal/mol)

(reaction energy, barrier; kcal/mol)
- C=C/N=N/C(=O)Cl → O=C=N/N=C/CCl: -15.4, 57.9
- C=CC1=C(C(=S)Cl)N(C)C1 → CN1C/C(=C/CCl)C1=C=S: 12.4, 41.8
- CO/C(=C\N=C=O)CN → C=C(/C=N\C(N)=O)OC: -5.2, 68.9
- OC1=CN2CCC(=C1)C2 → OC1=CC2(CC2)CN=C1: -29.9, 18.6
- C/C(=C\N=O)N1CNP1 → CC1=N\CNPO\N=C\1: 13.1, 48.5
- CO/C=C(C)\C(C)=C(/C)OC → COC(C)(C)/C(C)=C(/C)C=O: -17.3, 54.3